Calculated reactions, lowest barriers found (gas phase, no zero-point energy; reactants and products apart; closed-shell steps only; machine-learned potential)

C[C@]12C=CC[C@H]1CN2

| product | barrier (kcal/mol) | reaction energy (kcal/mol) | kind |
|---|---|---|---|
| C=CC/C=C\C(C)=N | 54.6 ± 2.1 | 5.5 ± 0.6 |  |

* * *

CC1=C(F)P1O.N[C@H]1C[C@H]1C=O

| product | barrier (kcal/mol) | reaction energy (kcal/mol) | kind |
|---|---|---|---|
| C=C1P(O)[C@@]1(F)[C@@H](O)[C@@H]1C[C@@H]1N | 40.9 ± 0.8 | -10.7 ± 0.8 | addition |

* * *

CC/N=C(/O)CS

| product | barrier (kcal/mol) | reaction energy (kcal/mol) | kind |
|---|---|---|---|
| CCNC(=O)CS | 32.9 ± 0.5 | -15.5 ± 0.5 | [1,3] hydrogen shift |
| C=C(O)/N=C/C.S | 62.9 ± 0.5 | 23.1 ± 0.5 | loss of hydrogen sulfide |
| C.C=N/C(O)=C\S | 81.7 ± 0.5 | 28.0 ± 0.5 | loss of methane |
| CCN=C=O.CS | 84.8 ± 0.5 | 3.2 ± 0.5 | loss of methanethiol |

* * *

CC=C=C(C)Cl.N/C=C\C=C=O

| product | barrier (kcal/mol) | reaction energy (kcal/mol) | kind |
|---|---|---|---|
| C/C=C1\[C@H](N)C=CC(=O)[C@@]1(C)Cl | 27.4 ± 0.8 | -53.4 ± 0.8 | [4+2] cycloaddition |

* * *

CC1(N)C=CN1.CN(O)C=O

| product | barrier (kcal/mol) | reaction energy (kcal/mol) | kind |
|---|---|---|---|
| CN(O)[C@H](O)[C@H]1C=N[C@]1(C)N | 34.6 ± 0.8 | -14.0 ± 0.8 | addition |

* * *

CCC(ON)(SC)C(N)N

| product | barrier (kcal/mol) | reaction energy (kcal/mol) | kind |
|---|---|---|---|
| CCC(=O)SC.N.N=CN | 48.1 ± 2.1 | -33.3 ± 0.7 |  |
| CCC(C=N)(ON)SC.N | 59.5 ± 0.7 | 15.4 ± 0.7 | loss of ammonia |

* * *

O=C=C1NOBC1O

| product | barrier (kcal/mol) | reaction energy (kcal/mol) | kind |
|---|---|---|---|
| N=C(C#[O+])C(O)[BH-]=O | 12.6 ± 0.6 | 4.9 ± 0.6 | ring opening |
| O=C(O)C1=CBON1 | 43.0 ± 0.6 | -49.9 ± 0.6 | [1,3] shift of a group |
| O=CBONC#CO | 55.4 ± 0.6 | 45.5 ± 0.6 |  |
| O=CC1=NOBC1O | 58.6 ± 0.6 | -17.9 ± 0.6 | [1,3] hydrogen shift |
| O=C=CNOBC=O | 60.1 ± 0.6 | 12.1 ± 0.6 |  |

* * *

CN1CNCCC1C(F)=C=O

| product | barrier (kcal/mol) | reaction energy (kcal/mol) | kind |
|---|---|---|---|
| CN1/C=C(\F)C(=O)CCNC1 | 53.9 ± 0.8 | 10.6 ± 0.8 | [1,3] shift of a group |
| C=NCNCC/C=C(/F)C=O | 57.6 ± 0.8 | 0.4 ± 0.8 |  |
| C=NCCC(NC)C(F)=C=O | 59.8 ± 0.8 | 13.9 ± 0.8 |  |
| CN1CN[C@H]2C[C@@H]1[C@H](F)C2=O | 69.0 ± 0.8 | -26.0 ± 0.8 |  |
| CN1CN2CC[C@H]1[C@@H](F)C2=O | 69.1 ± 0.8 | -26.2 ± 0.8 |  |
| C[NH+]1CNCC2C([O-])=C(F)C21 | 70.8 ± 0.8 | 21.3 ± 0.8 |  |
| C=NCN(C)C(C)C(F)=C=O | 112.9 ± 0.8 | 17.7 ± 0.8 |  |